Calculated relative energies of isomers, kJ/mol (electronic energies, gas phase; best shapes found)

| isomer | energy |
|---|---|
| C[C@@H]1SC=CP(C)[C@@H]1O | 0 |
| CC1C=P(C)(O)C=CS1 | 2 ± 3 |
| C[C@@H]1SC[C@@H]2O[C@H]1P2C | 53 ± 3 |
| C=CC(O)P(C)/C=C\S | 98 ± 3 |
| C=CC(O)P(C)CC=S | 99 ± 3 |

| isomer | energy |
|---|---|
| C/C(C#N)=C(/C)C=C=N | 0 |
| C/C(C#N)=C(\C)C=C=N | 2 ± 3 |
| CC1C(=N)C/C1=C/C#N | 13 ± 3 |
| C=C(C=C=N)C(C)=C=N | 122 ± 3 |
| C=C(C=C=N)C1(C)C=N1 | 198 ± 3 |

| isomer | energy |
|---|---|
| C[C@@H]1C/C(=C/[C@@H](C)F)C1=O | 0 |
| C/C(F)=C/[C@@]1(C=O)C[C@H]1C | 19 ± 3 |
| C=CC/C(C=O)=C/C(C)F | 20 ± 3 |
| C=C[C@@H]1[C@@H](C=O)[C@@H]1[C@@H](C)F | 38 ± 3 |

| isomer | energy |
|---|---|
| CC(O)(C#N)C1=NC1 | 0 |
| C/C(C#N)=C\CN=O | 63 ± 2 |
| C/C(C#N)=C1/CN1O | 125 ± 2 |
| CC1=C=NC/C1=N/O | 245 ± 9 |

| isomer | energy |
|---|---|
| CC=C=CB1CO1 | 0 |
| CC#CC=BOC | 60 ± 2 |
| CC=C=CBC=O | 89 ± 2 |

| isomer | energy |
|---|---|
| CC(=O)OCCC(F)(F)F | 0 |
| CC1(F)OCCC(F)(F)O1 | 23 ± 3 |
| CC(=O)OCC(F)(F)CF | 66 ± 3 |